Easiest reactions found, calculated (gas phase, electronic energies; relative to separate molecules; machine-learned potential)

reaction, barrier, reaction energy (eV)
C#CCC(=O)CC=C>>CC1C=C=CC(=O)C1  2.27 ± 0.01  0.06 ± 0.01
C#CCC(=O)CC=C>>C=CCc1ccco1  2.59 ± 0.01  -1.31 ± 0.01
C#CCC(=O)CC=C>>C#C[C@H]1C(=O)C[C@@H]1C  2.60 ± 0.09  -0.02 ± 0.01
C#CCC(=O)CC=C>>C=CCC1C=C=CO1  2.88 ± 0.01  1.79 ± 0.01
C#CCC(=O)CC=C>>C#CCC1C=CCO1  3.08 ± 0.09  0.14 ± 0.01
COC1=C(C)C1.OC1=NN=CC1>>CO[C@]1(n2ccc(O)n2)C[C@@H]1C  0.88 ± 0.04  -2.76 ± 0.04
COC1=C(C)C1.OC1=NN=CC1>>COC1=C[C@]1(C)[C@@H]1CC(O)=NN1  1.11 ± 0.04  -0.79 ± 0.04